Lowest calculated barriers found (gas phase, electronic energies; closed-shell steps only; from a machine-learned potential, ±0.03 eV)

{
 "reactant": "N#Cc1ccc(CO[SiH3])cc1",
 "reactions_ev": [
  {
   "product": "N#CC1=CC2[SiH2]OCC2=CC1",
   "reaction_energy": 0.42,
   "barrier": 2.69
  },
  {
   "product": "N#CC1=CCC2=CC1[SiH2]OC2",
   "reaction_energy": 1.97,
   "barrier": 3.09
  }
 ]
}